Calculated reaction path (gas phase, electronic energies; from a machine-learned potential, ±0.6 kcal/mol)

CN1[C@H]2CC[C@]21OC#CCl → C[N+]12/C(=[C-]\Cl)OC13CCC32 (ring closure (ring of 4))

18
reactant, positions in Å
C -0.5 2.0 -0.4
N 0.4 0.8 -0.1
C 0.0 -0.1 1.0
C -1.5 -0.3 1.1
C -1.5 -0.8 -0.3
C 0.0 -0.5 -0.4
O 0.9 -1.3 -1.2
C 2.1 -1.2 -0.9
C 3.3 -1.2 -0.7
Cl 4.9 -1.1 -0.4
H -1.5 1.8 -0.3
H -0.2 2.3 -1.4
H -0.2 2.8 0.2
H 0.8 -0.2 1.8
H -1.7 -1.1 1.8
H -2.1 0.5 1.4
H -2.1 -0.3 -1.1
H -1.7 -1.9 -0.4

18
transition state, 37 kcal/mol above the reactant
C 0.3 1.6 -0.5
N 0.6 0.2 -0.0
C -0.0 -0.4 1.1
C -1.5 -0.1 1.2
C -1.7 -0.8 -0.2
C -0.2 -1.0 -0.2
O 0.7 -1.8 -0.9
C 1.7 -0.8 -0.8
C 3.0 -0.7 -1.1
Cl 3.7 0.8 -0.6
H -0.8 1.7 -0.6
H 0.8 1.7 -1.4
H 0.7 2.3 0.2
H 0.6 -0.7 2.0
H -2.0 -0.7 1.9
H -1.8 0.9 1.2
H -2.1 -0.2 -1.1
H -2.2 -1.8 -0.2

18
product, 36 kcal/mol relative to the reactant
C 0.3 1.6 -0.6
N 0.6 0.2 -0.1
C -0.0 -0.5 1.1
C -1.5 -0.1 1.1
C -1.7 -0.8 -0.2
C -0.3 -1.1 -0.3
O 0.7 -1.8 -1.0
C 1.6 -0.7 -0.7
C 2.9 -0.7 -1.0
Cl 3.6 0.9 -0.4
H -0.7 1.7 -0.7
H 0.8 1.7 -1.5
H 0.8 2.2 0.2
H 0.7 -0.7 1.9
H -2.0 -0.6 2.0
H -1.8 0.9 1.2
H -2.1 -0.2 -1.1
H -2.3 -1.7 -0.1

Changing bonds at start, saddle and product (Å; atoms numbered as listed): N2-C8 2.82, 1.70, 1.53


C=C(C)C(=O)C(C)OC → C=C(C)/C(O)=C/C.C=O (loss of formaldehyde)

21
reactant, positions in Å
C 0.8 2.5 0.7
C 1.0 1.2 0.6
C 1.8 0.3 1.5
C 0.4 0.5 -0.7
O 0.1 1.2 -1.6
C 0.1 -1.0 -0.6
C -0.5 -1.5 -1.9
O -0.7 -1.2 0.5
C -2.0 -0.6 0.5
H 0.3 3.1 0.0
H 1.3 3.0 1.6
H 2.6 -0.2 1.0
H 2.2 0.9 2.3
H 1.2 -0.5 1.9
H 1.0 -1.5 -0.4
H -1.4 -0.9 -2.2
H 0.2 -1.4 -2.7
H -0.8 -2.5 -1.8
H -2.0 0.4 0.3
H -2.5 -0.8 1.5
H -2.7 -1.1 -0.3

21
transition state, 55 kcal/mol above the reactant
C 0.8 2.4 0.9
C 1.0 1.1 0.6
C 2.1 0.2 1.4
C 0.2 0.4 -0.4
O -0.8 1.1 -1.0
C 0.2 -1.0 -0.6
C -0.4 -1.6 -1.8
O -1.2 -1.1 0.6
C -2.3 -0.5 0.3
H 0.1 2.9 0.4
H 1.4 2.8 1.7
H 2.8 -0.2 0.7
H 2.6 0.9 2.0
H 1.6 -0.6 1.9
H 0.9 -1.6 -0.0
H -1.2 -1.0 -2.2
H 0.4 -1.7 -2.6
H -0.7 -2.6 -1.6
H -1.7 0.6 -0.5
H -2.7 0.2 1.1
H -3.0 -0.9 -0.5

21
product, 12 kcal/mol relative to the reactant
C 0.4 2.5 0.7
C 0.8 1.3 0.4
C 1.9 0.6 1.2
C 0.1 0.4 -0.6
O -1.0 1.1 -1.2
C 0.4 -0.8 -0.9
C -0.3 -1.7 -1.9
O -2.0 -2.3 1.1
C -1.9 -1.1 1.3
H -0.4 3.0 0.1
H 0.9 3.1 1.4
H 2.7 0.3 0.6
H 2.3 1.3 1.9
H 1.5 -0.3 1.8
H 1.2 -1.3 -0.3
H -0.9 -1.2 -2.5
H 0.4 -2.2 -2.5
H -0.9 -2.4 -1.4
H -1.3 0.5 -1.8
H -1.2 -0.7 2.1
H -2.4 -0.4 0.7

Bond lengths, start to saddle to product (Å; atoms in order): C6-O8 1.42, 1.83, 3.44; C9-H19 1.09, 1.45, 3.58; O5-H19 2.94, 1.14, 0.96